Calculated start, saddle point and product (gas phase, no zero-point energy; ±0.6 kcal/mol)

C[C@]1(O)NC[C@@H]2N=C(S2)C1=N → CC1(O)NCC=NC(=S)C1=N (ring opening)

Start (Å)
C -0.24 0.75 1.71
C 0.57 -0.12 0.76
O 1.83 -0.41 1.30
N 0.82 0.60 -0.51
C -0.21 1.18 -1.36
C -1.29 0.18 -1.90
N -1.84 -0.31 -0.63
C -1.01 -1.31 -0.59
S -0.44 -1.42 -2.28
C -0.10 -1.50 0.56
N 0.15 -2.59 1.15
H -0.29 0.25 2.67
H 0.26 1.71 1.82
H -1.25 0.91 1.34
H 2.31 0.42 1.36
H 1.44 0.03 -1.07
H 0.29 1.65 -2.20
H -0.75 1.95 -0.81
H -1.97 0.60 -2.64
H 0.90 -2.43 1.83

Saddle point (Å), 15 kcal/mol above the start
C -0.27 0.74 1.64
C 0.58 -0.12 0.73
O 1.83 -0.40 1.33
N 0.86 0.58 -0.53
C -0.17 1.18 -1.36
C -1.42 0.36 -1.71
N -1.84 -0.43 -0.70
C -0.90 -1.35 -0.70
S -0.29 -1.66 -2.26
C -0.07 -1.52 0.52
N 0.13 -2.58 1.18
H -0.35 0.25 2.61
H 0.21 1.71 1.77
H -1.28 0.88 1.25
H 2.31 0.43 1.36
H 1.43 -0.04 -1.11
H 0.30 1.57 -2.26
H -0.58 2.05 -0.82
H -2.14 0.86 -2.36
H 0.82 -2.40 1.91

Product (Å), -24 kcal/mol from the start
C -0.26 0.73 1.58
C 0.62 -0.08 0.64
O 1.85 -0.37 1.26
N 0.89 0.65 -0.59
C -0.21 1.34 -1.22
C -1.50 0.57 -1.37
N -1.65 -0.68 -1.27
C -0.63 -1.57 -1.00
S -0.13 -2.68 -2.08
C -0.01 -1.46 0.36
N 0.03 -2.46 1.14
H -0.31 0.20 2.53
H 0.19 1.71 1.75
H -1.27 0.86 1.21
H 2.35 0.45 1.26
H 1.37 0.04 -1.24
H 0.12 1.68 -2.21
H -0.45 2.25 -0.66
H -2.39 1.16 -1.57
H 0.54 -2.21 1.99

Changing bonds at start, saddle and product (Å; atoms numbered as listed): C6–S9 1.86, 2.38, 3.60


NCC/C=C(\F)CN → C=CC(F)CN.C=N

Start (Å)
N 2.51 -0.86 0.69
C 1.52 -0.96 1.76
C 0.31 -0.02 1.62
C -0.48 -0.30 0.39
C -0.53 0.46 -0.69
F 0.15 1.64 -0.72
C -1.29 0.24 -1.96
N -2.32 1.23 -2.23
H 2.07 -1.02 -0.20
H 2.89 0.08 0.65
H 2.02 -0.75 2.70
H 1.18 -1.99 1.80
H -0.32 -0.14 2.50
H 0.66 1.01 1.61
H -1.05 -1.23 0.34
H -0.59 0.24 -2.80
H -1.74 -0.75 -1.91
H -2.96 1.28 -1.45
H -1.90 2.15 -2.32

Saddle point (Å), 55 kcal/mol above the start
N 2.03 -0.78 0.27
C 1.65 -0.92 1.54
C -0.21 0.13 1.85
C -0.75 -0.19 0.63
C -0.17 0.27 -0.57
F 0.40 1.54 -0.47
C -0.80 0.08 -1.92
N -1.88 1.00 -2.25
H 0.94 -0.50 -0.41
H 2.57 0.07 0.15
H 2.11 -0.33 2.32
H 1.26 -1.88 1.83
H -0.60 -0.33 2.75
H 0.27 1.09 1.97
H -1.37 -1.08 0.53
H -0.03 0.17 -2.69
H -1.18 -0.95 -1.97
H -2.60 0.96 -1.54
H -1.52 1.95 -2.23

Product (Å), 21 kcal/mol from the start
N 2.83 -1.06 0.41
C 2.49 -1.01 1.64
C -0.98 0.28 1.61
C -0.91 -0.45 0.49
C -0.11 -0.08 -0.71
F 0.68 1.03 -0.43
C -0.97 0.25 -1.93
N -1.86 1.38 -1.77
H 0.58 -0.90 -0.96
H 2.84 -0.13 0.01
H 2.24 -0.08 2.16
H 2.42 -1.93 2.21
H -1.59 -0.04 2.44
H -0.41 1.19 1.71
H -1.47 -1.37 0.40
H -0.30 0.45 -2.77
H -1.55 -0.64 -2.18
H -2.49 1.22 -0.99
H -1.32 2.20 -1.54

Changing bonds at start, saddle and product (Å; atoms numbered as listed): N1–H9 1.01, 1.31, 2.64; C2–C3 1.53, 2.17, 3.69; C5–H9 3.02, 1.36, 1.09


CO/C(O)=C/C(C)=O → CC(=O)C=C=O.CO (loss of methanol)

Start (Å)
C 1.64 -1.55 -1.27
C 0.22 -1.07 -1.46
O -0.45 -1.47 -2.40
C -0.38 -0.13 -0.51
C 0.19 0.40 0.59
O 1.45 0.16 0.97
O -0.39 1.26 1.45
C -1.75 1.61 1.21
H 1.76 -2.04 -0.31
H 1.87 -2.25 -2.08
H 2.33 -0.71 -1.29
H -1.40 0.13 -0.73
H 1.60 0.65 1.78
H -2.02 2.28 2.01
H -1.85 2.11 0.24
H -2.38 0.72 1.23

Saddle point (Å), 44 kcal/mol above the start
C 1.53 -1.55 -1.46
C 0.27 -0.79 -1.81
O -0.32 -0.98 -2.86
C -0.23 0.20 -0.86
C 0.36 0.47 0.32
O 1.36 0.15 1.03
O -0.26 1.48 1.25
C -1.59 1.18 1.73
H 1.40 -2.08 -0.52
H 1.75 -2.24 -2.26
H 2.36 -0.86 -1.32
H -1.12 0.74 -1.14
H 0.66 1.03 1.79
H -1.80 1.88 2.53
H -2.28 1.32 0.91
H -1.63 0.15 2.08

Product (Å), 11 kcal/mol from the start
C 1.56 -1.79 -1.98
C 0.40 -0.81 -1.95
O -0.41 -0.75 -2.84
C 0.30 0.08 -0.79
C 1.16 0.02 0.22
O 1.94 -0.07 1.06
O -0.57 1.64 1.72
C -1.93 1.34 1.99
H 1.54 -2.43 -1.09
H 1.48 -2.39 -2.87
H 2.50 -1.25 -1.97
H -0.49 0.81 -0.72
H -0.15 1.90 2.54
H -2.47 2.22 2.36
H -2.38 1.03 1.05
H -2.03 0.53 2.71

Bond lengths, start to saddle to product (Å; atoms in order): C5–O7 1.34, 1.50, 2.81; O6–H13 0.96, 1.36, 3.23; O7–H13 2.11, 1.16, 0.96